Calculated reactions (gas phase, no zero-point energy; from a machine-learned potential, ±0.02 eV)

product, barrier (eV)

CC1=NC=CCC1
CC1CC=CC=N1	1.98
CC1=CCCC=N1	2.01
C=C/C=N\C(=C)C	2.23
C=C1CCCC=N1	2.74
C=C1CCC=CN1	2.86